Computed barriers for different R in [R]CC(=N)OCOC(F)(F)F (electronic energies, gas phase; products apart; closed-shell steps only; lowest routes found; ±0.9 kcal/mol)

R = isopropyl: CC(C)CC(=N)OCOC(F)(F)F → CC(C)CC#N.OCOC(F)(F)F

R,barrier / kcal/mol,reaction energy / kcal/mol
methoxy,66.6,11.2
isopropyl,57.7,6.2
difluoromethyl,63.9,7.8
oxiranyl,61.9,8.8
aminomethyl,62.3,7.8
H,60.4,7.1